Calculated barriers (electronic energies, gas phase; closed-shell steps only; machine-learned potential)

{"reactant": "N=C(CC(N)=O)c1ccc(N)cc1", "reactions_ev": [{"product": "N=C1C=CC(C(=N)CC(N)=O)=CC1", "barrier": 3.58, "error": 0.04, "type": "hydrogen shift"}, {"product": "CC(N)=O.N#Cc1ccc(N)cc1", "barrier": 4.22, "error": 0.04}]}

{"reactant": "CP(C)C(=N)Cc1ccncc1", "reactions_ev": [{"product": "C=C1C=CN=CC1.CP(C)C#N", "barrier": 2.32, "error": 0.04}, {"product": "CP(C)C#N.Cc1ccncc1", "barrier": 3.98, "error": 0.04}]}

{"reactant": "N=C(CCO)CC(F)(F)F", "reactions_ev": [{"product": "N/C(=C\\CO)CC(F)(F)F", "barrier": 2.54, "error": 0.03}, {"product": "C=CC(=N)CC(F)(F)F.O", "barrier": 2.89, "error": 0.03, "type": "loss of water"}, {"product": "N/C(=C/CO)CC(F)(F)F", "barrier": 3.19, "error": 0.03, "type": "[1,3] hydrogen shift"}, {"product": "F.N=C(C=C(F)F)CCO", "barrier": 3.36, "error": 0.03, "type": "loss of hydrogen fluoride"}, {"product": "C=O.CC(=N)CC(F)(F)F", "barrier": 4.21, "error": 0.03, "type": "loss of formaldehyde"}, {"product": "CC(F)(F)F.N#CCCO", "barrier": 4.25, "error": 0.03}, {"product": "CCO.N#CCC(F)(F)F", "barrier": 4.59, "error": 0.03, "type": "loss of ethanol"}, {"product": "N=C(CCO)C(F)(F)CF", "barrier": 4.77, "error": 0.03}]}

{"reactant": "C=C(C)C(=N)CC1CC1", "reactions_ev": [{"product": "C=CCCC(=N)C(=C)C", "barrier": 3.09, "error": 0.09}, {"product": "C=C(C)C#N.CC1CC1", "barrier": 4.38, "error": 0.03}]}